Computed reactions, easiest found (gas phase, electronic energies; reactants and products apart; closed-shell steps only)

reactant: COCCC(C)C
product: C=CC(C)C.CO
barrier: 302 ± 1 kJ/mol
reaction energy: 69 ± 1 kJ/mol

reactant: COCCC(C)C
product: C=O.CCC(C)C
barrier: 369 ± 1 kJ/mol
reaction energy: 38 ± 1 kJ/mol

reactant: C=C(Cl)[Si](C)(C)C
product: C=C(C)[Si](C)(C)Cl
barrier: 251 ± 2 kJ/mol
reaction energy: -125 ± 2 kJ/mol

reactant: C=C(Cl)[Si](C)(C)C
product: C#C[Si](C)(C)C.Cl
barrier: 261 ± 2 kJ/mol
reaction energy: 100 ± 2 kJ/mol

reactant: C=C(Cl)[Si](C)(C)C
product: C=CCl.C=[Si](C)C
barrier: 383 ± 2 kJ/mol
reaction energy: 237 ± 2 kJ/mol

reactant: C=C(Cl)[Si](C)(C)C
product: C.C[Si]1(C)C=C1Cl
barrier: 410 ± 2 kJ/mol
reaction energy: 180 ± 2 kJ/mol

reactant: CN[C@@](N)(C[C@H](C)O)OC
product: CN/C(N)=C/C(C)O.CO
barrier: 193 ± 3 kJ/mol
reaction energy: 71 ± 3 kJ/mol

reactant: CN[C@@](N)(C[C@H](C)O)OC
product: C/N=C(/CC(C)O)OC.N
barrier: 254 ± 3 kJ/mol
reaction energy: 36 ± 3 kJ/mol

reactant: CN[C@@](N)(C[C@H](C)O)OC
product: CC(O)CC(N)=O.CNC
barrier: 280 ± 3 kJ/mol
reaction energy: -37 ± 3 kJ/mol

reactant: CN[C@@](N)(C[C@H](C)O)OC
product: CN.CNC(=O)CC(C)O
barrier: 301 ± 3 kJ/mol
reaction energy: -43 ± 3 kJ/mol

reactant: CN[C@@](N)(C[C@H](C)O)OC
product: C.CNC(N)(CC=O)OC
barrier: 402 ± 3 kJ/mol
reaction energy: 60 ± 3 kJ/mol

reactant: CN[C@@](N)(C[C@H](C)O)OC
product: CC=O.CNC(C)(N)OC
barrier: 412 ± 3 kJ/mol
reaction energy: 58 ± 3 kJ/mol

reactant: C[C@@]1(CCl)C[C@@H](F)[C@H](Br)C1
product: Br.C[C@]1(CCl)C=C[C@H](F)C1
barrier: 231 ± 3 kJ/mol
reaction energy: 85 ± 3 kJ/mol

reactant: C[C@@]1(CCl)C[C@@H](F)[C@H](Br)C1
product: CC1(CCl)CC=C(Br)C1.F
barrier: 265 ± 3 kJ/mol
reaction energy: 57 ± 3 kJ/mol

reactant: C[C@@]1(CCl)C[C@@H](F)[C@H](Br)C1
product: C[C@@]1(CCl)C=C[C@H](Br)C1.F
barrier: 267 ± 3 kJ/mol
reaction energy: 51 ± 3 kJ/mol

reactant: C[C@@]1(CCl)C[C@@H](F)[C@H](Br)C1
product: ClC[C@]12C[C@@H](Br)[C@H](C1)C2.F
barrier: 383 ± 3 kJ/mol
reaction energy: 96 ± 3 kJ/mol

reactant: C[C@@]1(CCl)C[C@@H](F)[C@H](Br)C1
product: CC(/C=C/Br)(CCl)CCF
barrier: 398 ± 9 kJ/mol
reaction energy: 97 ± 3 kJ/mol

reactant: C/C(=C/CC=O)OCO
product: C=O.CC(=O)CCC=O
barrier: 149 ± 2 kJ/mol
reaction energy: 15 ± 2 kJ/mol

reactant: C/C(=C/CC=O)OCO
product: C/C(O)=C/CC=O.C=O
barrier: 209 ± 2 kJ/mol
reaction energy: 59 ± 2 kJ/mol

reactant: C/C(=C/CC=O)OCO
product: C=O.CC(=O)/C=C\CO
barrier: 252 ± 2 kJ/mol
reaction energy: 67 ± 2 kJ/mol

reactant: C/C(=C/CC=O)OCO
product: C/C(=C/C=C/O)OCO
barrier: 297 ± 2 kJ/mol
reaction energy: 35 ± 2 kJ/mol

reactant: S=C(Br)[C@@]12N[C@@H]1O2
product: N=C(C=O)C(=S)Br
barrier: 22 ± 2 kJ/mol
reaction energy: -267 ± 2 kJ/mol

reactant: S=C(Br)[C@@]12N[C@@H]1O2
product: N=CC(=O)C(=S)Br
barrier: 29 ± 2 kJ/mol
reaction energy: -265 ± 2 kJ/mol

reactant: C=NC(=S)C(C)(N)CC
product: C=C(N)CC.CN=C=S
barrier: 171 ± 3 kJ/mol
reaction energy: 19 ± 3 kJ/mol

reactant: C=NC(=S)C(C)(N)CC
product: C/C=C(/C)N.CN=C=S
barrier: 204 ± 3 kJ/mol
reaction energy: 14 ± 3 kJ/mol

reactant: C=NC(=S)C(C)(N)CC
product: C#N.CCC(C)(N)C=S
barrier: 333 ± 3 kJ/mol
reaction energy: 48 ± 3 kJ/mol

reactant: C=NC(=S)C(C)(N)CC
product: C=NC(=S)C(C)=N.CC
barrier: 425 ± 3 kJ/mol
reaction energy: 72 ± 3 kJ/mol

reactant: C[C@@]12CCC(=S)N[C@@H]1C2
product: C[C@@]12CCC(S)=N[C@@H]1C2
barrier: 150 ± 3 kJ/mol
reaction energy: 39 ± 3 kJ/mol

reactant: C[C@@]12CCC(=S)N[C@@H]1C2
product: CC1=C(C)NC(=S)CC1
barrier: 281 ± 3 kJ/mol
reaction energy: -57 ± 3 kJ/mol

reactant: C[C@@]12CCC(=S)N[C@@H]1C2
product: C=C1NC(=S)CCC1C
barrier: 289 ± 9 kJ/mol
reaction energy: -47 ± 3 kJ/mol

reactant: C[C@@]12CCC(=S)N[C@@H]1C2
product: C[C@@]12CC=C([S-])[NH2+][C@@H]1C2
barrier: 335 ± 3 kJ/mol
reaction energy: 144 ± 3 kJ/mol

reactant: C[C@@]12CCC(=S)N[C@@H]1C2
product: CC1(C)C=NC(=S)CC1
barrier: 363 ± 3 kJ/mol
reaction energy: 7 ± 3 kJ/mol

reactant: N=CN=C(O)O.O=C1OSS1
product: N=CN(C(=O)O)C1(O)OSS1
barrier: 33 ± 3 kJ/mol
reaction energy: -13 ± 3 kJ/mol

reactant: CC(ON)C(=O)F
product: CC1ONC1=O.F
barrier: 183 ± 2 kJ/mol
reaction energy: 79 ± 2 kJ/mol

reactant: CC(ON)C(=O)F
product: C/C(ON)=C(/O)F
barrier: 225 ± 2 kJ/mol
reaction energy: 94 ± 2 kJ/mol

reactant: CC(ON)C(=O)F
product: C[C@@H]1ON[C@@]1(O)F
barrier: 230 ± 2 kJ/mol
reaction energy: 71 ± 2 kJ/mol

reactant: CC(ON)C(=O)F
product: CC(=O)C(=O)F.N
barrier: 234 ± 2 kJ/mol
reaction energy: -123 ± 2 kJ/mol

reactant: CC(ON)C(=O)F
product: CC(=C=O)ON.F
barrier: 290 ± 2 kJ/mol
reaction energy: 167 ± 2 kJ/mol

reactant: CC(ON)C(=O)F
product: CC(F)C(=O)ON
barrier: 334 ± 2 kJ/mol
reaction energy: -8 ± 2 kJ/mol

reactant: C/C=C(/Cl)N1NS1.CC(O)(O)Br
product: CC(=O)O.CCC(Cl)(Br)N1NS1
barrier: 92 ± 4 kJ/mol
reaction energy: -96 ± 4 kJ/mol

reactant: CC(Br)=C=O.C[C@@H]1C[C@@H](F)O1
product: C[C@@H](Br)C(=O)[C@H]1[C@@H](C)O[C@@H]1F
barrier: 250 ± 3 kJ/mol
reaction energy: -145 ± 3 kJ/mol

reactant: CC(Br)=C=O.C[C@@H]1C[C@@H](F)O1
product: C[C@@H]1CC(=O)[C@@](C)(Br)[C@@H](F)O1
barrier: 253 ± 3 kJ/mol
reaction energy: -218 ± 3 kJ/mol